Calculated reaction energies (gas phase, no zero-point energy; products apart; machine-learned potential, ±0.6 kcal/mol)

**O[C@]12C[C@H](OO1)C2=S**

| product | reaction energy (kcal/mol) |
|---|---|
| O=C1OO[C@H]2C[C@@]12S | -27.4 |
| O=CCC(=O)O.[C-]#[S+] | -62.2 |
| CC1OOC(=O)C1=S | -37.9 |